Lowest calculated barriers found (electronic energies, gas phase; reactants and products apart; closed-shell steps only; from a machine-learned potential)

**C[C@H]([C@H](O)S)[C@H](O)CCl**
1. C[C@H](C=S)[C@H](O)CCl.O; activation energy 41 ± 1 kcal/mol, ΔE = 12 ± 1 kcal/mol
2. C[C@H](C=O)[C@H](O)CCl.S; activation energy 47 ± 1 kcal/mol, ΔE = 12 ± 1 kcal/mol
3. C/C(=C/O)C(O)CCl.S; activation energy 64 ± 1 kcal/mol, ΔE = 20 ± 1 kcal/mol
4. CCC(O)CCl.OC=S; activation energy 73 ± 1 kcal/mol, ΔE = 10 ± 1 kcal/mol
5. C/C(=C/CCl)C(O)S.O; activation energy 74 ± 1 kcal/mol, ΔE = 15 ± 1 kcal/mol
6. C[C@@H](/C=C\Cl)[C@H](O)S.O; activation energy 75 ± 1 kcal/mol, ΔE = 15 ± 1 kcal/mol
**C[C@H](O)[C@@H]1CCN(S)C1**
1. C=CC1CCN(S)C1.O; activation energy 72 ± 1 kcal/mol, ΔE = 18 ± 1 kcal/mol
2. C.O=CC1CCN(S)C1; activation energy 92 ± 1 kcal/mol, ΔE = 12 ± 1 kcal/mol
3. CC=O.SN1CCCC1; activation energy 92 ± 1 kcal/mol, ΔE = 15 ± 1 kcal/mol
**C=C(N)SC=O.CC(O)/C=C/N**
1. C[C@H](O)[C@@H](C=N)[C@@](C)(N)SC=O; activation energy 39 ± 1 kcal/mol, ΔE = -22 ± 1 kcal/mol
2. C[C@H](O)[C@@H](C=N)[C@](C)(N)SC=O; activation energy 39 ± 1 kcal/mol, ΔE = -17 ± 1 kcal/mol
3. C[C@H](O)/C=C/N[C@](C)(N)SC=O; activation energy 50 ± 1 kcal/mol, ΔE = -20 ± 1 kcal/mol
**N/C=C1\[C@H](O)[C@H]1CF**
1. N/C=C(\C=O)CCF; activation energy 39 ± 2 kcal/mol, ΔE = -39 ± 1 kcal/mol
2. N=CC1=CC1CF.O; activation energy 50 ± 1 kcal/mol, ΔE = 22 ± 1 kcal/mol
3. C=C1/C(=C/N)C1O.F; activation energy 71 ± 1 kcal/mol, ΔE = 19 ± 1 kcal/mol
**C=N/N=C\C.CCC1(C)BN1**
1. C.C=N/N=C\N1BC1(C)CC; activation energy 91 ± 1 kcal/mol, ΔE = -5 ± 1 kcal/mol
**COCC1(C)CCN1C**
1. C=C(C)COC.C=NC; activation energy 61 ± 2 kcal/mol, ΔE = 16 ± 1 kcal/mol
2. C=CC(C)(COC)NC; activation energy 76 ± 2 kcal/mol, ΔE = -4 ± 1 kcal/mol
3. C=O.CN1CCC1(C)C; activation energy 88 ± 2 kcal/mol, ΔE = 9 ± 1 kcal/mol
**CCCC(=O)C(O)(F)Cl**
1. CCCC(=O)C(=O)F.Cl; activation energy 37 ± 1 kcal/mol, ΔE = 5 ± 1 kcal/mol
2. CCCC(=O)C(=O)Cl.F; activation energy 48 ± 1 kcal/mol, ΔE = 6 ± 1 kcal/mol
3. CC/C=C(\O)C(O)(F)Cl; activation energy 79 ± 1 kcal/mol, ΔE = 11 ± 1 kcal/mol
4. CCCC=O.O=C(F)Cl; activation energy 94 ± 1 kcal/mol, ΔE = 13 ± 1 kcal/mol
5. CCC=C=O.OC(F)Cl; activation energy 94 ± 1 kcal/mol, ΔE = 29 ± 1 kcal/mol
**C/N=C/C(=O)Br.C1NC2=[PH]3NC123**
1. C=N[C@H](C(=O)Br)[C@]12CN[C@H]1PN2; activation energy 10 ± 1 kcal/mol, ΔE = -54 ± 1 kcal/mol
2. CN[C@H](C(=O)Br)[C@]12CNC1=PN2; activation energy 18 ± 1 kcal/mol, ΔE = -36 ± 1 kcal/mol